FC1CN1 with 12 partners: lowest computed barriers found (electronic energies, gas phase; reactants and products apart; closed-shell steps only; from a machine-learned potential, ±0.4 kcal/mol)

| partner | products | barrier (kcal/mol) | reaction energy (kcal/mol) |
|---|---|---|---|
| formonitrile oxide | O/N=C\N1CC1F | 20.8 | -31.8 |
| methylborane | CBC1(F)CN1.[H][H] | 22.6 | -1.7 |
| phosphaethene | CPN1CC1F | 29.9 | -32.8 |
| dimethylborane | C1CN1.CB(C)F | 33.6 | -53.1 |
| isoprene | CC(C)=CCN1CC1F | 42.1 | -17.2 |
| hydrogen fluoride | NCC(F)F | 44.9 | -31.7 |
| vinyl alcohol | C[C@@H](O)N1C[C@H]1F | 53.4 | -24.0 |
| 1-methoxybutadiene | C/C=C\[C@@H](OC)[C@]1(F)CN1 | 53.6 | -22.4 |
| water | NC(F)CO | 54.5 | -32.7 |
| hydrogen cyanide | N=CN1CC1F | 56.1 | -11.8 |
| silane | C=CF.N[SiH3] | 56.9 | -35.9 |
| ammonia | NCC(N)F | 62.2 | -36.1 |